Hydrogen shift: 6 computed examples (gas phase, electronic energies; closed-shell steps only; from a machine-learned potential)

(reaction energy, barrier; kcal/mol)
CC(Br)N1C=COC1 | CC(Br)[N+]1=COC[CH-]1 | 38.6 ± 0.6 | 67.7 ± 0.6
C=C[C@]1(O)C[C@@H](O)CCN1 | C=C[C@]1(O)C[C@@H](O)[CH-]C[NH2+]1 | 67.0 ± 0.7 | 73.9 ± 0.7
BC1CC=NNC1 | [BH2-]=C1CC=N[NH2+]C1 | 30.4 ± 0.5 | 46.9 ± 0.5
C1CP[SiH2]CO1 | C1CP[SiH-]C[OH+]1 | 63.8 ± 0.4 | 66.1 ± 0.4
CCNC(C)C1=CCSCN1 | CCNC(C)[C-]1CCSC=[NH+]1 | 26.1 ± 0.8 | 48.0 ± 0.8
BC1CC=NNC1 | [BH2-]=C1CCN=[NH+]C1 | 41.0 ± 2.2 | 59.2 ± 0.5